Computed reactions, easiest found (gas phase, no zero-point energy; from a machine-learned potential, ±0.7 kcal/mol)

CC(C=O)/C(CO)=N\C=O

| product | reaction energy (kcal/mol) | barrier (kcal/mol) | kind |
|---|---|---|---|
| C/C(C=O)=C(CO)/N=C\O | 1.2 | 28.2 | [1,5] hydrogen shift |
| C[C@H]1/C(=N\C=O)CO[C@@H]1O | -7.9 | 37.6 |  |
| C[C@H]1/C(=N\C=O)CO[C@H]1O | -7.3 | 38.6 |  |
| C[C@H]1C(=O)OC=N[C@H]1CO | -19.6 | 49.0 |  |
| CC(=C/O)/C(CO)=N\C=O | 5.4 | 71.1 | [1,3] hydrogen shift |